Calculated barriers (gas phase, electronic energies)

CC(C)[C:1]1(C)C[S:2][O:3]1>>CC(C)[C:1]1(C)C[S:2]1=[O:3]
broken C1–O3; formed C1–S2
Ea = 43.7 ± 2.1 kcal/mol

CC(C)[C:1]1(C)[CH2:2][S:3][O:4]1>>CC(C)[C:1](C)=[O:4].[CH2:2]=[S:3]
broken C1–C2, S3–O4
Ea = 54.7 ± 0.6 kcal/mol